Computed reactant, transition state and product (gas phase, no zero-point energy; from a machine-learned potential, ±2 kJ/mol)

COC1[SiH2]OC(C)=C1O → CO[SiH2]/C=C(/O)C(C)=O

Reactant (Å):
C 1.76 -0.27 -1.61
O 1.67 1.07 -1.16
C 0.80 1.23 -0.04
Si 1.26 0.35 1.58
O -0.02 -0.73 1.59
C -0.93 -0.34 0.62
C -2.21 -1.10 0.67
C -0.57 0.64 -0.23
O -1.31 1.14 -1.26
H 2.51 -0.28 -2.39
H 0.81 -0.61 -2.02
H 2.06 -0.95 -0.81
H 0.72 2.31 0.09
H 2.54 -0.38 1.57
H 1.19 1.24 2.75
H -2.01 -2.16 0.52
H -2.91 -0.77 -0.09
H -2.68 -0.98 1.64
H -2.12 0.64 -1.34

Transition state (Å), 114 kJ/mol above it:
C 1.84 0.05 -1.65
O 1.78 1.01 -0.60
C 0.19 1.51 0.09
Si 1.43 0.51 1.12
O 0.10 -0.52 1.62
C -0.92 -0.40 0.77
C -2.01 -1.40 0.96
C -0.88 0.61 -0.16
O -1.80 0.83 -1.17
H 2.67 -0.63 -1.46
H 1.99 0.58 -2.59
H 0.91 -0.53 -1.70
H 0.16 2.52 -0.28
H 2.40 -0.61 1.03
H 1.96 1.38 2.19
H -1.63 -2.40 0.80
H -2.85 -1.23 0.29
H -2.37 -1.34 1.98
H -2.42 0.10 -1.20

Product (Å), at -65 kJ/mol:
C 2.94 1.10 -1.82
O 2.65 1.30 -0.46
C -0.10 0.74 -0.41
Si 1.57 0.33 0.33
O -0.13 -1.13 1.58
C -1.21 -0.85 1.08
C -2.49 -1.50 1.52
C -1.24 0.18 -0.00
O -2.45 0.52 -0.55
H 3.39 0.12 -1.99
H 3.65 1.87 -2.14
H 2.05 1.18 -2.44
H -0.17 1.49 -1.19
H 1.95 -1.07 0.05
H 1.70 0.72 1.73
H -2.26 -2.23 2.29
H -2.98 -1.99 0.69
H -3.17 -0.75 1.93
H -3.15 0.01 -0.14

Bond lengths, start to saddle to product (Å; atoms in order): O2–C3 1.43, 1.80, 2.80; Si4–O5 1.67, 1.75, 2.57; O2–Si4 2.86, 1.82, 1.65


C[C@@]1(N)P[C@H]1N → CC(N)(P)C=N

Reactant (Å):
C -0.41 -1.06 -1.07
C 0.35 0.00 -0.32
N 1.77 -0.22 -0.38
P -0.43 1.75 -0.45
C -0.19 0.48 0.96
N -1.28 -0.20 1.59
H -0.28 -2.03 -0.58
H -0.02 -1.14 -2.09
H -1.47 -0.83 -1.15
H 2.10 -0.11 -1.33
H 2.26 0.46 0.19
H 0.78 2.44 -0.16
H 0.56 0.79 1.68
H -1.96 -0.52 0.91
H -1.77 0.43 2.22

Transition state (Å), 146 kJ/mol above it:
C -0.29 -1.13 -1.03
C 0.30 0.07 -0.28
N 1.77 0.00 -0.32
P -0.53 1.65 -0.98
C -0.09 0.03 1.13
N -1.31 0.19 1.54
H 0.18 -2.05 -0.70
H -0.10 -0.99 -2.09
H -1.37 -1.20 -0.88
H 2.04 -0.40 -1.22
H 2.12 0.95 -0.35
H 0.12 2.50 -0.03
H 0.68 -0.14 1.88
H -1.95 0.59 0.84
H -1.55 0.16 2.52

Product (Å), at -6 kJ/mol:
C -0.23 -1.23 -0.95
C 0.20 0.03 -0.21
N 1.66 0.11 -0.29
P -0.59 1.51 -1.03
C -0.14 -0.16 1.25
N -1.06 0.47 1.85
H 0.25 -2.10 -0.51
H 0.06 -1.17 -2.00
H -1.31 -1.36 -0.91
H 1.96 0.10 -1.25
H 1.99 0.98 0.11
H -0.25 2.45 -0.03
H 0.49 -0.92 1.73
H -1.91 1.35 -0.54
H -1.12 0.17 2.82

Bond lengths, start to saddle to product (Å; atoms in order): P4–C5 1.91, 2.69, 2.86; N6–H14 1.01, 1.03, 2.68; P4–H14 3.06, 2.54, 1.41


CC12NB1O2 → C[C]N[B-]#[O+]

Reactant (Å):
C -0.48 0.97 -0.17
C 0.63 -0.01 -0.07
N 0.65 -1.06 0.84
B 0.47 -1.81 -0.41
O 0.93 -0.75 -1.21
H -0.30 1.66 -0.99
H -0.59 1.53 0.75
H -1.41 0.42 -0.38
H 0.08 -1.05 1.68

Transition state (Å), 89 kJ/mol above it:
C -0.45 0.94 -0.10
C 0.83 0.19 0.05
N 0.66 -1.05 0.85
B 0.51 -1.61 -0.43
O 0.85 -0.99 -1.48
H -0.39 1.66 -0.92
H -0.57 1.51 0.83
H -1.32 0.29 -0.24
H -0.15 -1.05 1.47

Product (Å), at -173 kJ/mol:
C -0.25 1.18 0.82
C 0.55 0.38 -0.16
N -0.02 -0.79 -0.42
B 0.67 -1.64 -1.33
O 1.21 -2.41 -2.08
H -0.44 2.16 0.39
H 0.37 1.36 1.69
H -1.20 0.72 1.13
H -0.91 -1.07 0.00

Bond lengths, start to saddle to product (Å; atoms in order): C2–B4 1.84, 1.89, 2.34; C2–O5 1.39, 1.93, 3.46